Computed reactions and their energies (electronic energies, gas phase; products apart; from a machine-learned potential, ±3 kJ/mol)

From CN=C=C=C1CCN1NCO
* C=O.CN=C=C=C1CCN1N, energy change +73 kJ/mol